Lowest calculated barriers found (electronic energies, gas phase; reactants and products apart)

O=C=NC/N=C1\CO1

| product | barrier (kcal/mol) | reaction energy (kcal/mol) |
|---|---|---|
| C=NC(=O)CN=C=O | 23 ± 1 | -31 ± 1 |
| CC(=O)/N=C/N=C=O | 38 ± 1 | -42 ± 1 |
| C=O.[C-]#[N+]CN=C=O | 39 ± 1 | 9 ± 1 |
| O=C=NCN1CC1=O | 39 ± 2 | -4 ± 1 |
| C=NC1(OC#N)CO1 | 43 ± 1 | 23 ± 1 |
| C=NC(=O)/N=C1/CO1 | 54 ± 1 | 12 ± 1 |

CCC#CC1(C)C=CCO1

| product | barrier (kcal/mol) | reaction energy (kcal/mol) |
|---|---|---|
| CC/C=C1/[C@H]2C=CO[C@@]12C | 48 ± 1 | 2 ± 1 |
| C#CCC.Cc1ccco1 | 50 ± 1 | 2 ± 1 |
| CC=C=C1[C@H]2CCO[C@@]12C | 61 ± 1 | 14 ± 1 |

C=C(CCO)CSC

| product | barrier (kcal/mol) | reaction energy (kcal/mol) |
|---|---|---|
| C=C(C)CSC.C=O | 44 ± 1 | 18 ± 1 |
| C=C(C)CCO.C=S | 44 ± 1 | 25 ± 1 |
| CSCC1(C)CCO1 | 67 ± 1 | 6 ± 1 |
| C=CC(=C)CSC.O | 70 ± 1 | 9 ± 1 |
| CSCC1CCOC1 | 78 ± 1 | -6 ± 1 |

C=C(Cl)C(O)(O)CC

| product | barrier (kcal/mol) | reaction energy (kcal/mol) |
|---|---|---|
| C=C(Cl)C(=O)CC.O | 44 ± 1 | 7 ± 1 |
| C=C.CC(Cl)=C(O)O | 62 ± 1 | 24 ± 1 |
| C=C(Cl)/C(O)=C/C.O | 68 ± 1 | 16 ± 1 |
| CC[C@]1(O)O[C@@]1(C)Cl | 72 ± 1 | 5 ± 1 |
| C=C(Cl)/C(O)=C\C.O | 72 ± 1 | 19 ± 1 |
| C=CCl.CCC(=O)O | 75 ± 1 | -1 ± 1 |
| C=C(Cl)C(=O)O.CC | 81 ± 1 | 1 ± 1 |

CC(=O)P(C)O.CN=C=C(Cl)Cl

| product | barrier (kcal/mol) | reaction energy (kcal/mol) |
|---|---|---|
| C/N=C(\OP(C)C(C)=O)C(Cl)Cl | 22 ± 1 | -33 ± 1 |
| C=NC(OC(C)P(C)O)=C(Cl)Cl | 32 ± 1 | -15 ± 1 |
| C=C(O/C(=N\C)C(Cl)Cl)P(C)O | 36 ± 1 | -21 ± 1 |

C1=C(C2CN2)S1.C[SiH2]SSC

| product | barrier (kcal/mol) | reaction energy (kcal/mol) |
|---|---|---|
| C=C(S[Si@H](C)SSC)[C@H]1CN1 | 29 ± 1 | -76 ± 1 |

O=C(F)C1=CCSN1

| product | barrier (kcal/mol) | reaction energy (kcal/mol) |
|---|---|---|
| C=C/C(=[NH+]\[S-])C(=O)F | 28 ± 1 | 11 ± 1 |

C=CC(S)C(=C)C=O

| product | barrier (kcal/mol) | reaction energy (kcal/mol) |
|---|---|---|
| C=C[C@H]1S[C@@H](O)C1=C | 41 ± 1 | 5 ± 1 |
| C=C=CO.C=CC=S | 57 ± 1 | 45 ± 1 |